Computed reactant, transition state and product (gas phase, no zero-point energy; ±0.4 kcal/mol)

C=C[N+]1(N)[BH2-]C1 → BC[N+](=N)[CH-]C

15
reactant, positions in Å
B 0.493 1.523 -0.035
C 0.515 0.414 -1.150
N -0.397 0.149 0.010
N -1.798 0.269 -0.217
C -0.118 -0.893 0.940
C 1.006 -1.595 1.006
H -0.219 2.472 -0.188
H 1.347 1.526 0.793
H 1.305 -0.318 -1.226
H -0.064 0.512 -2.058
H -2.033 -0.301 -1.024
H -1.963 1.238 -0.462
H -0.933 -1.027 1.633
H 1.835 -1.455 0.333
H 1.111 -2.328 1.791

15
transition state, 76.1 kcal/mol above the reactant
B 0.401 1.899 0.111
C 0.846 0.755 -0.887
N -0.152 0.375 0.155
N -1.492 0.013 -0.172
C 0.050 -0.708 1.038
C 0.100 -1.902 0.303
H -0.473 2.638 -0.224
H 1.107 2.171 1.031
H 1.785 0.236 -0.727
H 0.439 0.648 -1.884
H -0.977 -1.424 -0.298
H -1.920 0.846 -0.589
H -0.376 -0.594 2.023
H 0.766 -1.923 -0.554
H -0.019 -2.843 0.822

15
product, 22.2 kcal/mol relative to the reactant
B 0.946 1.802 -0.173
C 0.275 0.586 -0.882
N -0.912 0.085 -0.178
N -2.045 0.750 -0.334
C -0.805 -0.940 0.641
C 0.457 -1.708 0.865
H 0.588 2.147 0.904
H 1.845 2.352 -0.726
H 1.012 -0.211 -1.008
H -0.044 0.847 -1.895
H 0.765 -2.286 -0.010
H -1.859 1.460 -1.036
H -1.724 -1.203 1.140
H 1.297 -1.080 1.165
H 0.287 -2.417 1.671

Changing bonds at start, saddle and product (Å; atoms numbered as listed): B1–N3 1.64, 1.62, 2.53; N4–H11 1.01, 1.53, 4.15; C6–H11 3.88, 1.32, 1.09